Partners for N#CCN=C=N: lowest computed barriers found (gas phase, no zero-point energy; relative to the pair in contact; products in contact; machine-learned potential, ±0.02 eV)

| partner | products | barrier (eV) | reaction energy (eV) |
|---|---|---|---|
| methanethiolate | CS/C([NH-])=N\CC#N | 0.07 | -0.39 |
| cyanide | N#CC/N=C(/[NH-])C#N | 0.30 | -0.55 |
| fluoride | F.N#C/C=N/[C-]=N | 0.50 | 0.07 |
| methaniminium | N#CCN(C#[NH+])CN | 0.69 | 0.47 |
| chloride | N#CCNC#N.[Cl-] | 0.70 | -0.50 |
| bromide | N#CC/N=C(\[NH-])Br | 0.81 | 0.68 |